Calculated reactions, lowest barriers found (electronic energies, gas phase; products apart; closed-shell steps only)

CC(=S)C(C)(C)CCl
1. C=C(S)C(C)(C)CCl; reaction energy +4 ± 1 kcal/mol; barrier 59 ± 1 kcal/mol  ([1,3] hydrogen shift)
2. C=C(C)C.CC(=S)Cl; reaction energy +21 ± 1 kcal/mol; barrier 61 ± 2 kcal/mol
3. CC(=S)CC(C)(C)Cl; reaction energy -3 ± 1 kcal/mol; barrier 67 ± 1 kcal/mol
4. CCC(C)(Cl)C(C)=S; reaction energy -1 ± 1 kcal/mol; barrier 68 ± 1 kcal/mol
5. CC(C)=CCl.CC=S; reaction energy +25 ± 1 kcal/mol; barrier 68 ± 2 kcal/mol
6. CC1(C)[C@H](Cl)[C@@]1(C)S; reaction energy +11 ± 1 kcal/mol; barrier 71 ± 2 kcal/mol
7. C=C(C)CCl.CC=S; reaction energy +27 ± 1 kcal/mol; barrier 75 ± 1 kcal/mol